Isomers, calculated energies in kJ/mol (gas phase, electronic energies; best shapes found; ±1.5 kJ/mol)

isomer,energy
CCCc1ccc(O)o1,0
CCCC(=O)/C=C\C=O,41
CCC/C(O)=C/C=C=O,67
CCCC(=O)C1CC1=O,108
CCCC(=O)C1C=C1O,199
CC/C=C(/O)C1C=C1O,248